Computed reactions and barriers (gas phase, no zero-point energy; products apart; closed-shell steps only; from a machine-learned potential)

C/N=[C:1]1/C(F)=C(C)[NH:2]1 → CN=[C:1]=C(F)C(C)=[NH:2] (ring opening): broken C1-N2; activation energy 22 ± 1 kcal/mol, ΔE -4 ± 1 kcal/mol

C/N=C1\[NH:1][C:2](C)=[C:3]1F → C/N=C1\[N:1]2[C@H:2](C)[C@:3]12F (rearrangement): broken N1-H4; formed N1-C3, C2-H4; activation energy 80 ± 2 kcal/mol, ΔE 22 ± 1 kcal/mol

C[C:2]1=C(F)/C(=N/[CH3:1])N1 → C[CH:2]1NC(N=[CH2:1])=C1F ([1,5] hydrogen shift): broken C1-H3; formed C2-H3; activation energy 83 ± 1 kcal/mol, ΔE 4 ± 1 kcal/mol

CC1=C(F)/C(=[N:1]/C)[NH:2]1 → CC1=C(F)C([NH:1]C)=[N:2]1 ([1,3] hydrogen shift): broken N2-H3; formed N1-H3; activation energy 86 ± 1 kcal/mol, ΔE 18 ± 1 kcal/mol

---

C[C@@H]1C[N:1]2CCCC[C@@:2]12[OH:3] → CC1C[NH:1]CCCC[C:2]1=[O:3] (rearrangement): broken N1-C2, O3-H4; formed N1-H4; activation energy 38 ± 1 kcal/mol, ΔE -6 ± 1 kcal/mol

C[C@@H]1CN2CCC[CH2:1][C@@:2]12[OH:3] → CC1CN(CCC[CH3:1])[C:2]1=[O:3] (rearrangement): broken C1-C2, O3-H4; formed C1-H4; activation energy 78 ± 1 kcal/mol, ΔE -8 ± 1 kcal/mol

C[C@@H:1]1CN2CCCC[C@:2]21[OH:3] → C[CH2:1]CN1CCCC[C:2]1=[O:3] (rearrangement): broken C1-C2, O3-H4; formed C1-H4; activation energy 82 ± 1 kcal/mol, ΔE -25 ± 1 kcal/mol

---

COP[CH:2]([NH:1]C)[CH3:3] → COP[CH:2]=[CH2:3].C[NH2:1] (loss of methylamine): broken N1-C2, C3-H4; formed N1-H4; activation energy 67 ± 1 kcal/mol, ΔE 20 ± 1 kcal/mol

C[NH:1][CH:2](C)[PH:3][O:4]C → C[NH:1][PH:3][CH:2](C)[O:4]C (rearrangement): broken N1-C2, P3-O4; formed N1-P3, C2-O4; activation energy 70 ± 1 kcal/mol, ΔE 6 ± 1 kcal/mol

---

ClCCSCO[N:2]([CH3:1])[N:3]=C=[O:4] → C(#[N:3])[OH:4].ClCCSCO[N:2]=[CH2:1] (fragmentation): broken C1-H5, N2-N3; formed O4-H5; activation energy 36 ± 1 kcal/mol, ΔE 10 ± 1 kcal/mol

C[N:1](N=[C:2]=O)[O:3][CH2:4]SCCCl → C/[N:1]=N/[CH:2]=O.ClCCS[CH:4]=[O:3] (fragmentation): broken N1-O3, C4-H5; formed C2-H5; activation energy 39 ± 1 kcal/mol, ΔE -18 ± 1 kcal/mol

O=C=[N:3][N:2](OCSCCCl)[CH3:1] → ClCCSCO[N:2]=[CH2:1].O=C=[NH:3] (loss of isocyanic acid): broken C1-H4, N2-N3; formed N3-H4; activation energy 45 ± 1 kcal/mol, ΔE -15 ± 1 kcal/mol

O=C=N[N:2]([CH3:1])[O:3]CSCCCl → ClCCSC[OH:3].O=C=N[N:2]=[CH2:1] (fragmentation): broken C1-H4, N2-O3; formed O3-H4; activation energy 55 ± 2 kcal/mol, ΔE -18 ± 1 kcal/mol

CN(N=C=O)OCS[CH2:1][CH2:2][Cl:3] → CN(N=C=O)OCS[CH:1]=[CH2:2].[ClH:3] (loss of hydrogen chloride): broken C1-H4, C2-Cl3; formed Cl3-H4; activation energy 65 ± 1 kcal/mol, ΔE 19 ± 1 kcal/mol